Computed reactions, easiest found (gas phase, no zero-point energy; products apart; closed-shell steps only; machine-learned potential)

CS(=O)N1CCCO1
→ [CH2-][S+](O)N1CCCO1: barrier 55.1 ± 0.6 kcal/mol   energy change +35.2 ± 0.6 kcal/mol

CS(=O)(=O)N1CCCO1
→ CS(=O)(O)=NCCC=O: barrier 61.9 ± 2.1 kcal/mol   energy change -12.2 ± 0.6 kcal/mol
→ C=S(=O)(O)N1CCCO1: barrier 67.8 ± 0.6 kcal/mol   energy change +46.7 ± 0.6 kcal/mol
→ C=CCN(O)S(C)(=O)=O: barrier 81.5 ± 0.6 kcal/mol   energy change +12.1 ± 0.6 kcal/mol
→ C=CCON=S(C)(=O)O: barrier 83.1 ± 0.6 kcal/mol   energy change +45.0 ± 0.6 kcal/mol
→ CS(=O)(=O)[NH+]1CC[CH-]O1: barrier 90.2 ± 0.7 kcal/mol   energy change +88.1 ± 0.6 kcal/mol

CC(=O)NN1CCCO1
→ CC(=O)/[NH+]=N\CCC[O-]: barrier 41.3 ± 2.1 kcal/mol   energy change +39.8 ± 2.1 kcal/mol
→ CC(=O)/N=N/CCCO: barrier 41.3 ± 0.6 kcal/mol   energy change -15.4 ± 0.6 kcal/mol
→ CC(=O)N/N=C\CCO: barrier 54.4 ± 2.1 kcal/mol   energy change -28.0 ± 0.6 kcal/mol
→ C1=NOCC1.CC(N)=O: barrier 55.3 ± 0.6 kcal/mol   energy change -15.4 ± 0.6 kcal/mol
→ C=C(O)NN1CCCO1: barrier 67.2 ± 0.6 kcal/mol   energy change +17.7 ± 0.6 kcal/mol

ClN1CCCO1
→ C1=NOCC1.Cl: barrier 32.7 ± 0.4 kcal/mol   energy change -15.3 ± 0.4 kcal/mol
→ ClC1CCON1: barrier 54.1 ± 0.5 kcal/mol   energy change -19.8 ± 0.4 kcal/mol

O=CN1CCCO1
→ O=CCC/N=C\O: barrier 56.2 ± 0.6 kcal/mol   energy change -21.9 ± 0.5 kcal/mol
→ C/C=N\C=O.C=O: barrier 66.9 ± 0.5 kcal/mol   energy change -1.1 ± 0.5 kcal/mol
→ C1=NOCC1.C=O: barrier 81.6 ± 0.5 kcal/mol   energy change +26.6 ± 0.5 kcal/mol
→ O=C1NCCCO1: barrier 84.1 ± 0.5 kcal/mol   energy change -50.8 ± 0.5 kcal/mol

c1csc(N2CCCO2)c1
→ c1cc2[s+](c1)OCCC[N-]2: barrier 48.8 ± 2.1 kcal/mol   energy change +23.0 ± 0.7 kcal/mol
→ O=CCC/N=C1/CC=CS1: barrier 50.2 ± 2.1 kcal/mol   energy change -26.7 ± 0.7 kcal/mol
→ C1=CC2OCCC/N=C\1S2: barrier 58.8 ± 2.2 kcal/mol   energy change +8.8 ± 0.7 kcal/mol